Calculated reactions (gas phase, electronic energies; closed-shell steps only)

**C=CC(S/C=C/OC)C(=C)C**

| product | barrier (kcal/mol) | kind |
|---|---|---|
| C=C/C=C(\C)CC(C=S)OC | 22 ± 1 | [3,3] sigmatropic shift |
| C=C(C)/C=C\CC(C=S)OC | 27 ± 1 | [3,3] sigmatropic shift |
| C=C(C)/C=C/C.COC=C=S | 46 ± 1 |  |


**C=CSC(C=C)c1ccc(OC)cc1**

| product | barrier (kcal/mol) | kind |
|---|---|---|
| C=C/C=C1\C=CC(OC)=CC1CC=S | 39 ± 1 | [3,3] sigmatropic shift |


**C=CC(S/C=C/S)C1CCC1**

| product | barrier (kcal/mol) | kind |
|---|---|---|
| S=CC(S)C/C=C/C1CCC1 | 24 ± 1 | [3,3] sigmatropic shift |
| S=CC(S)C/C=C\C1CCC1 | 35 ± 1 | [3,3] sigmatropic shift |
| C/C=C/C1CCC1.S=C=CS | 45 ± 1 |  |
| C=CC=C1CCC1.S=CCS | 47 ± 1 |  |
| C=CC(SCC=S)C1CCC1 | 58 ± 1 | [1,3] hydrogen shift |
| C=C/C=C\CCCC(S)C=S | 69 ± 2 |  |


**C=CCS/C=C/C(C)(C)C**

| product | barrier (kcal/mol) | kind |
|---|---|---|
| C=CCC(C=S)C(C)(C)C | 32 ± 1 | [3,3] sigmatropic shift |
| CC(C)(C)C1CC=CSC1 | 63 ± 1 |  |
| C=CCSCC1CC1(C)C | 83 ± 2 |  |


**C=C(O)C(N)C#N**

| product | barrier (kcal/mol) | kind |
|---|---|---|
| CC(=O)C(N)C#N | 63 ± 1 | [1,3] hydrogen shift |
| C[C@]1(O)N[C@@H]1C#N | 74 ± 1 |  |
| C[C@]1(O)N[C@H]1C#N | 76 ± 1 |  |
| C=C=C(N)C#N.O | 79 ± 1 | loss of water |
| C#CC(N)C#N.O | 86 ± 1 | loss of water |
| C=C=O.N#CCN | 89 ± 1 | loss of ketene |


**C=CCS/C=C\C(=C)C**

| product | barrier (kcal/mol) | kind |
|---|---|---|
| C=CCC(C=S)C(=C)C | 34 ± 1 | [3,3] sigmatropic shift |


**C=CCS/C=C/C=O**

| product | barrier (kcal/mol) | kind |
|---|---|---|
| C=CCC(C=O)C=S | 28 ± 1 | [3,3] sigmatropic shift |
| C=CC.O=CC=C=S | 45 ± 1 | loss of propene |
| C=C[C@H]1S[C@H]1/C=C\O | 61 ± 1 |  |
| C=C[C@H]1S[C@@H]1/C=C\O | 62 ± 1 |  |
| O=CC1CC=CSC1 | 63 ± 1 |  |
| C=C=C.O=CCC=S | 65 ± 1 |  |
| C1=C[C@H]2C[C@@H](CS2)O1 | 91 ± 1 |  |


**C=CCS/C=C\c1cccs1**

| product | barrier (kcal/mol) | kind |
|---|---|---|
| C=CCC(C=S)c1cccs1 | 34 ± 1 | [3,3] sigmatropic shift |
| C1=C[C@H]2C(=C[C@H]3C[C@@H]2CS3)S1 | 38 ± 1 |  |
| C=CC.S=C=Cc1cccs1 | 46 ± 1 | loss of propene |
| C=C/C=[S+]\[CH-]/C=C1\CC=CS1 | 46 ± 1 | hydrogen shift |
| C=CCC1C=CS/C1=C\C=S | 51 ± 2 | [1,5] shift of a group |
| C=C=C.S=CCc1cccs1 | 65 ± 1 |  |